[R]C=O with water: calculated barriers against R (gas phase, electronic energies; reactants and products apart; closed-shell steps only; lowest routes found; ±1.2 kJ/mol)

R = hydroxy: O.O=CO → O=C(O)O.[H][H]

| R | barrier relative to R = H (kJ/mol) | reaction energy (kJ/mol) |
|---|---|---|
| hydroxy | +56 | +21 |
| dimethylamino | +58 | +20 |
| amino | +53 | +11 |
| carbamoyl | 0 | -12 |
| H | 0 | -16 |
| cyclobutyl | -2 | -11 |
(R = H: 280 kJ/mol)